Calculated reactions, lowest barriers found (electronic energies, gas phase; relative to separate molecules; machine-learned potential, ±3 kJ/mol)

From C=COCCl.NC(=O)[SiH2]O

| product | barrier (kJ/mol) | reaction energy (kJ/mol) |
|---|---|---|
| CC(NC(=O)[SiH2]O)OCCl | 206 | -107 |
| N=C(OCCOCCl)[SiH2]O | 208 | -9 |
| NC(=O)[SiH2]OCCOCCl | 256 | -45 |
| N/C(OCCOCCl)=[SiH]\O | 266 | 139 |
| O=C(NCCOCCl)[SiH2]O | 311 | -84 |